Calculated reaction path (gas phase, no zero-point energy; ±0.5 kcal/mol)

CCC(=O)NC → CC.CN=C=O (loss of ethane)

Start (Å)
C 1.331 0.159 -0.311
C 0.049 -0.328 0.329
O -0.066 -0.453 1.537
N -0.975 -0.602 -0.517
C -2.244 -1.079 -0.014
C 1.725 1.519 0.249
H 2.100 -0.577 -0.070
H 1.236 0.194 -1.397
H -0.832 -0.506 -1.503
H -2.989 -0.998 -0.801
H -2.179 -2.116 0.313
H -2.549 -0.475 0.836
H 0.984 2.275 -0.009
H 1.788 1.466 1.334
H 2.688 1.838 -0.143

Saddle point (Å), 86 kcal/mol above the start
C 1.282 0.198 -0.562
C -0.119 -0.422 0.575
O 0.159 -0.370 1.727
N -1.035 -0.706 -0.305
C -2.346 -1.190 0.126
C 1.651 1.552 0.010
H 1.977 -0.597 -0.308
H 1.285 0.242 -1.667
H 0.040 -0.132 -0.914
H -3.032 -1.090 -0.710
H -2.297 -2.240 0.412
H -2.726 -0.614 0.969
H 0.913 2.306 -0.264
H 1.693 1.497 1.096
H 2.621 1.883 -0.355

Product (Å), 16 kcal/mol from the start
C 1.742 0.431 -1.156
C -0.711 -0.667 1.301
O 0.188 -0.384 1.996
N -1.551 -0.910 0.477
C -2.893 -1.441 0.492
C 1.944 1.686 -0.320
H 2.373 -0.381 -0.795
H 1.990 0.604 -2.202
H 0.709 0.088 -1.113
H -3.336 -1.288 -0.486
H -2.875 -2.508 0.704
H -3.502 -0.936 1.238
H 1.312 2.501 -0.668
H 1.701 1.498 0.725
H 2.978 2.027 -0.363

Changing bonds at start, saddle and product (Å; atoms numbered as listed): C1–C2 1.51, 1.91, 3.64; N4–H9 1.00, 1.36, 2.94; C1–H9 2.56, 1.33, 1.09


C/C(CN)=N/N1CC1 → C/C=N/N=C(/C)CN

Start (Å)
C -0.346 -1.301 -2.105
C -0.315 -0.425 -0.895
C -1.613 0.189 -0.432
N -2.104 -0.563 0.725
N 0.806 -0.266 -0.305
N 0.706 0.566 0.865
C 1.876 1.466 0.898
C 1.848 0.264 1.747
H 0.632 -1.737 -2.287
H -1.080 -2.094 -1.959
H -0.655 -0.726 -2.978
H -2.347 0.098 -1.233
H -1.451 1.250 -0.230
H -1.482 -0.374 1.501
H -3.019 -0.222 0.990
H 2.504 1.437 0.020
H 1.675 2.438 1.320
H 2.455 -0.575 1.440
H 1.628 0.346 2.800

Saddle point (Å), 51 kcal/mol above the start
C 0.059 -2.041 -1.826
C -0.157 -0.831 -0.985
C -1.466 -0.093 -1.101
N -2.295 -0.410 0.064
N 0.784 -0.482 -0.167
N 0.480 0.603 0.601
C 1.679 2.243 2.038
C 1.575 0.959 1.352
H 1.022 -2.493 -1.606
H -0.737 -2.764 -1.637
H 0.014 -1.785 -2.887
H -1.985 -0.439 -1.995
H -1.259 0.975 -1.214
H -1.861 0.016 0.874
H -3.207 0.015 -0.041
H 0.800 2.861 2.153
H 2.501 2.367 2.727
H 2.508 0.444 1.117
H 1.262 0.627 2.410

Product (Å), -23 kcal/mol from the start
C 0.128 -1.981 -1.993
C -0.065 -0.819 -1.079
C -1.346 -0.030 -1.200
N -2.242 -0.411 -0.106
N 0.854 -0.573 -0.219
N 0.541 0.525 0.613
C 1.372 1.860 2.434
C 1.478 0.752 1.449
H 1.067 -2.484 -1.783
H -0.699 -2.680 -1.867
H 0.116 -1.649 -3.032
H -1.827 -0.294 -2.141
H -1.105 1.035 -1.221
H -1.852 -0.052 0.756
H -3.142 0.033 -0.232
H 0.435 2.394 2.306
H 2.203 2.554 2.306
H 2.369 0.123 1.438
H 1.432 1.470 3.450

Bond lengths, start to saddle to product (Å; atoms in order): N6–C7 1.48, 2.49, 2.41; C8–H19 1.08, 1.15, 2.13; C7–H19 2.22, 1.71, 1.09